Calculated reactions, lowest barriers found (gas phase, no zero-point energy; reactants and products apart; from a machine-learned potential, ±0.02 eV)

**C=P.COC(C)=O**
- COPCC(C)=O: barrier 1.64 eV; energy change -0.97 eV
- C=POC(C)OC: barrier 1.92 eV; energy change -0.43 eV
- C=C(OC)OCP: barrier 1.96 eV; energy change 0.74 eV
- C=PC(C)(O)OC: barrier 2.23 eV; energy change 0.20 eV
- C=POC.CC=O: barrier 2.28 eV; energy change 0.14 eV